Computed activation energies (gas phase, electronic energies; relative to separate molecules; closed-shell steps only; ±0.03 eV)

C=COC.COC(=O)CF

| product | barrier (eV) |
|---|---|
| CO/C(=C\F)OC(C)OC | 1.87 |
| COCCO/C(=C/F)OC | 2.60 |
| CO.CO/C=C/C(=O)CF | 2.90 |
| CCC(OC)OC(=O)CF | 3.10 |
| COCCC(F)C(=O)OC | 3.87 |
| COC(C)COC(=O)CF | 3.88 |


FCc1ccncc1

| product | barrier (eV) |
|---|---|
| FC=C1C=CNC=C1 | 4.45 |
| [C-]#[N+]/C=C\C(=C)CF | 4.92 |